Loss of carbon monoxide: 12 computed examples (gas phase, no zero-point energy; relative to separate molecules; closed-shell steps only; from a machine-learned potential)

barrier in kcal/mol
- O=COc1ccccc1 → Oc1ccccc1.[C-]#[O+]: 62.1 ± 0.4
- CC(O)(CS)C(=S)C=O → CC(O)([C]S)CS.[C-]#[O+]: 62.1 ± 0.6
- O=Cc1ccncc1 → [C-]#[O+].c1ccncc1: 88.8 ± 0.6
- C[Si](C)(C)C=O.[SiH4] → C[SiH](C)C.[C-]#[O+].[SiH4]: 51.1 ± 0.5
- O=CC=O → [C-]#[O+].[CH]O: 63.5 ± 0.2
- CN(S)B(N)C(=O)CN → CN(S)B(N)CN.[C-]#[O+]: 45.5 ± 0.7
- NC(=O)C=O → NC=O.[C-]#[O+]: 68.0 ± 0.4
- O=C[SiH3] → [C-]#[O+].[SiH4]: 48.2 ± 0.2
- Cc1ccc(C=O)cc1 → CC1=CC=C=CC1.[C-]#[O+]: 119.5 ± 0.5
- COC(=O)C=O → COC=O.[C-]#[O+]: 55.1 ± 0.2
- CC[C@@]12C[C@]1(F)SC2=O → C=C(CC)C(F)=S.[C-]#[O+]: 53.2 ± 0.7
- CSC=O → CS.[C-]#[O+]: 60.8 ± 0.3